Calculated barriers (gas phase, electronic energies; relative to separate molecules; machine-learned potential, ±2 kJ/mol)

Br.NC(=O)C=C=O

| product | barrier (kJ/mol) |
|---|---|
| NC(=O)CC(=O)Br | 46 |
| NC(=O)/C=C(/O)Br | 150 |


CC(N)C1=NCC1=S

| product | barrier (kJ/mol) |
|---|---|
| C=NC(=C=S)C(C)N | 145 |
| C[C@@H](N)C1=N[C@H]2S[C@@H]12 | 283 |
| C=CC1=NCC1=S.N | 311 |
| C/C(N)=C1\NCC1=S | 315 |
| CC(N)C1=NC=C1S | 364 |


CC(=O)O.NC=C=O

| product | barrier (kJ/mol) |
|---|---|
| CC(=O)O/C(O)=C/N | 26 |
| CC(=O)OC(=O)CN | 45 |
| CC(=O)NC=C=O.O | 184 |
| CC(=O)O/C(O)=C\N | 185 |
| C=C(O)OC(=O)CN | 190 |